Isomers, calculated energies in kcal/mol (gas phase, no zero-point energy; best shapes found; ±0.6 kcal/mol)

isomer,energy
C=NC/N=C(\F)C=S,0
C=NC/N=C(/F)C=S,5
C=NS/C=C(/F)N=C,9
C=NCN1[S+]2[CH-]C12F,23

---

isomer,energy
CC(C)C(=S)CC=C=O,0
CC(C)C1(S)CC1=C=O,18
CC(C)C(=S)CC#CO,30
CC(C)=C(S)CC#CO,32

---

isomer,energy
N#SOC1NC12CC2,0
CCC1=NC1ON=S,6
O=NSC1NC12CC2,13
S=NOC1NC12CC2,23

---

isomer,energy
O=C1CCNC1=O,0
CC1NC(=O)C1=O,17
C=CC(=O)C(=N)O,18
O[C@@]12CC=N[C@@H]1O2,38
O=CNC1CC1=O,41
[O-]C1=C(O)CC=[NH+]1,42
O=C1N[C@H]2C[C@@]12O,43
N=CCC(O)=C=O,49